Calculated start, saddle point and product (gas phase, electronic energies; ±3 kJ/mol)

CN=C=C(C)C(C)(Br)CSN → C/N=C1\NSC[C@@](C)(Br)[C@H]1C

Start (Å)
C 1.778 1.722 -2.289
N 0.465 1.356 -1.758
C 0.323 0.973 -0.607
C 0.046 0.557 0.614
C -0.209 1.565 1.704
C 0.136 -0.902 0.950
C -0.800 -1.305 2.077
Br 2.003 -1.205 1.677
C 0.030 -1.835 -0.251
S -1.638 -2.063 -0.934
N -2.001 -0.712 -1.873
H 2.583 1.526 -1.581
H 1.759 2.779 -2.542
H 1.945 1.160 -3.205
H -1.195 1.426 2.147
H 0.536 1.460 2.494
H -0.152 2.578 1.312
H -0.683 -2.365 2.293
H -0.589 -0.744 2.983
H -1.830 -1.124 1.772
H 0.715 -1.532 -1.043
H 0.315 -2.840 0.063
H -2.050 0.140 -1.333
H -1.358 -0.584 -2.641

Saddle point (Å), 219 kJ/mol above the start
C 2.214 1.631 -2.366
N 1.311 1.282 -1.322
C 0.590 0.913 -0.512
C -0.389 0.495 0.455
C -0.557 1.540 1.553
C -0.070 -0.942 0.898
C -0.926 -1.373 2.073
Br 1.859 -0.924 1.601
C -0.126 -1.904 -0.268
S -1.790 -1.831 -1.062
N -1.863 -0.315 -1.754
H 3.227 1.465 -2.016
H 2.064 2.675 -2.620
H 1.996 1.001 -3.223
H -1.457 1.311 2.114
H 0.296 1.545 2.232
H -0.678 2.532 1.122
H -0.666 -2.394 2.345
H -0.772 -0.735 2.938
H -1.972 -1.347 1.769
H 0.631 -1.666 -1.017
H 0.041 -2.922 0.089
H -1.271 0.412 -0.278
H -1.560 -0.416 -2.721

Product (Å), -106 kJ/mol from the start
C 1.319 1.859 -2.468
N 0.860 1.570 -1.126
C 0.017 0.647 -0.900
C -0.472 0.384 0.505
C -0.125 1.523 1.447
C -0.063 -1.026 1.012
C -1.009 -1.487 2.107
Br 1.757 -0.987 1.777
C -0.009 -2.055 -0.125
S -1.261 -1.657 -1.358
N -0.568 -0.187 -1.872
H 2.407 1.799 -2.485
H 1.049 2.886 -2.711
H 0.928 1.223 -3.266
H -0.437 1.291 2.465
H 0.943 1.717 1.438
H -0.631 2.430 1.125
H -0.681 -2.438 2.520
H -1.064 -0.761 2.915
H -2.006 -1.609 1.678
H 0.959 -2.050 -0.623
H -0.203 -3.058 0.255
H -1.563 0.315 0.428
H -0.014 -0.296 -2.708

Bond lengths, start to saddle to product (Å; atoms in order): N11–H23 1.01, 1.75, 2.56; C3–N11 3.14, 3.01, 1.41; C4–H23 2.89, 1.15, 1.10